Isomers, calculated energies in kcal/mol (gas phase, electronic energies; best shapes found; ±0.6 kcal/mol)

| isomer | energy |
|---|---|
| CO[Si@](C)(O)[C@H](C)C=O | 0.0 |
| COC(=O)[C@@H](C)[Si@@H](C)O | 18.3 |
| CC[SiH](C)OC(=O)OC | 19.1 |
| CO/C(O)=C(\C)[SiH](C)O | 41.0 |